Computed activation energies (electronic energies, gas phase; relative to separate molecules; closed-shell steps only; from a machine-learned potential)

CC[C:3]([C:2](=C=[CH2:1])OC)=[NH:4] → CC[C:3]#[N:4].CO[C:2]#C[CH3:1] (fragmentation): broken C2–C3, N4–H5; formed C1–H5; Ea = 49.3 ± 0.7 kcal/mol

CCC(=N)[C:2](=C=[CH2:1])[O:3][CH3:4] → CCC(=N)[C:2]#C[CH3:1].[O:3]=[CH2:4] (loss of formaldehyde): broken C2–O3, C4–H5; formed C1–H5; Ea = 52.1 ± 0.6 kcal/mol

CCC(C(=C=[CH2:1])OC)=[NH:2] → CC/C(=C(/C#[CH:1])OC)[NH2:2] ([1,5] hydrogen shift): broken C1–H3; formed N2–H3; Ea = 55.2 ± 0.6 kcal/mol

CCC(C(OC)=[C:2]=[CH2:1])=[NH:3] → CCC1=[N:3][CH2:1][CH:2]=C1OC (rearrangement): broken N3–H4; formed C1–N3, C2–H4; Ea = 93.6 ± 0.7 kcal/mol

N#C[C:3](C=O)=[O:4].O=[C:1]=[CH:2]OCO → N#C[C@:3]1(C=O)[C@@H:2](OCO)[C:1](=O)[O:4]1 ([2+2] cycloaddition): formed C1–O4, C2–C3; Ea = 10.6 ± 0.8 kcal/mol

O=C=COC[OH:1].O=CC(=O)[C:3]#[N:2] → O=C=COC[O:1][C:3](C(=O)C=O)=[NH:2] (addition): broken O1–H4; formed O1–C3, H4–N2; Ea = 52.4 ± 0.8 kcal/mol

CC#C/C(C)=[C:1](/[CH3:2])[Cl:3] → CC#CC(C)=[C:1]=[CH2:2].[ClH:3] (loss of hydrogen chloride): broken C1–Cl3, C2–H4; formed Cl3–H4; Ea = 72.7 ± 0.6 kcal/mol

C/C(C#[C:1]C)=C(/Cl)[CH3:2] → CC(=C=[CH:1]C)C(Cl)=[CH2:2] ([1,5] hydrogen shift): broken C2–H3; formed C1–H3; Ea = 78.7 ± 0.6 kcal/mol

C/C(Cl)=[C:2](/C#[C:1]C)[CH3:3] → CC(Cl)=[C:2]=C=[C:1](C)[CH3:3] ([1,3] shift of a group): broken C2–C3; formed C1–C3; Ea = 93.8 ± 2.1 kcal/mol

CC#C/[C:1]([CH3:2])=[C:3](/C)[Cl:4] → CC#C[C:1](=[C:3](C)[CH3:2])[Cl:4] (rearrangement): broken C1–C2, C3–Cl4; formed C1–Cl4, C2–C3; Ea = 94.5 ± 0.6 kcal/mol